[1,5] hydrogen shift: 15 computed examples (gas phase, electronic energies; closed-shell steps only; from a machine-learned potential, ±0.6 kcal/mol)

(barrier, reaction energy; kcal/mol)
C=C(C)N(NC)C(=C)O>>C=C([O-])[N+](NC)=C(C)C  24  +7
C#C/C(C=C)=C(/N)S>>C=C=C(C=C)C(N)=S  27  -11
C=C=C(Cl)C1=C(C)OCB1>>C=C/C(Cl)=C1/BCOC1=C  35  0
C/C(=C/N)C(=C=O)CF>>C/C(C=N)=C(/C=O)CF  36  +2
CSC1C=NN=C1N>>CSC1=C(N)N=NC1  37  +7
C=N/C(C)=C\C>>C=C/C(C)=N\C  37  +1
C=NC(=O)C1=C(C)C1>>C=N/C(O)=C1\CC1=C  43  +9
OC(O)(F)c1cc[nH]c1>>OC(O)(F)C1=CC=NC1  50  +15
C=CNC(=O)C(C)F>>C/C=[NH+]\C([O-])=C(\C)F  72  +41
CC(=N)/C=N/C(N)N>>C/C(N)=C/N=C(N)N  74  -16
OC1=CC(F)NCC1>>[O-]C1=CC(F)[NH2+]CC1  76  +34
CC1=NCC/C1=C\CO>>CC1=C(CCO)CC=N1  78  -1
C=N/C=C/C(C)C>>C/N=C/C=C(C)C  86  -5
C=C/C(C=O)=C(\C)S>>C=C/C(=C\O)C(=C)S  87  +10
CC1=C(C)C(=N)OCC1>>C=C1CCOC(N)=C1C  93  +7